Calculated barriers (gas phase, no zero-point energy; relative to separate molecules; closed-shell steps only; machine-learned potential)

{
 "reactant": "C=C1COC(C)N1CC(N)N",
 "reactions_kj_mol": [
  {
   "product": "C=C1COC(C)N1CC=N.N",
   "barrier": 244,
   "error": 3,
   "type": "loss of ammonia"
  }
 ]
}

{
 "reactant": "C#C[C@@H]1O[C@@]1(C)[SiH3]",
 "reactions_kj_mol": [
  {
   "product": "C=C=COC(=C)[SiH3]",
   "barrier": 194,
   "error": 2
  },
  {
   "product": "C#CC(O)C(=C)[SiH3]",
   "barrier": 246,
   "error": 2
  },
  {
   "product": "C#CC(=O)C(C)[SiH3]",
   "barrier": 252,
   "error": 9
  }
 ]
}

{
 "reactant": "C#CCOC#C.COC/N=C\\Cl",
 "reactions_kj_mol": [
  {
   "product": "C#COCC(=C)C(Cl)/N=C/OC",
   "barrier": 125,
   "error": 4,
   "type": "addition"
  },
  {
   "product": "C#CCOC(=C)C(Cl)/N=C/OC",
   "barrier": 136,
   "error": 4,
   "type": "addition"
  },
  {
   "product": "C#CCO/C=C/C(Cl)/N=C/OC",
   "barrier": 142,
   "error": 4,
   "type": "addition"
  }
 ]
}

{
 "reactant": "OCC1=CCC(O)(S)C1",
 "reactions_kj_mol": [
  {
   "product": "O.OCC1=CCC(=S)C1",
   "barrier": 172,
   "error": 3,
   "type": "loss of water"
  },
  {
   "product": "O=C1CC=C(CO)C1.S",
   "barrier": 204,
   "error": 3,
   "type": "loss of hydrogen sulfide"
  },
  {
   "product": "C=C(CO)CCC(O)=S",
   "barrier": 236,
   "error": 9
  },
  {
   "product": "O.OCC1=CCC(S)=C1",
   "barrier": 285,
   "error": 3,
   "type": "loss of water"
  },
  {
   "product": "C/C(=C\\CC(O)=S)CO",
   "barrier": 292,
   "error": 3
  },
  {
   "product": "C/C=C(/CO)CC(O)=S",
   "barrier": 293,
   "error": 3
  },
  {
   "product": "C=CC(CO)CC(=O)S",
   "barrier": 297,
   "error": 3
  },
  {
   "product": "C=C1C=CC(O)(S)C1.O",
   "barrier": 355,
   "error": 3,
   "type": "loss of water"
  }
 ]
}

{
 "reactant": "C=C=CC(C)C=C",
 "reactions_kj_mol": [
  {
   "product": "C=C1C[C@@H]2[C@@H](C)[C@H]12",
   "barrier": 161,
   "error": 1
  },
  {
   "product": "C#CC.C=CC=C",
   "barrier": 237,
   "error": 1,
   "type": "loss of butadiene"
  },
  {
   "product": "C#C.C=C/C=C/C",
   "barrier": 277,
   "error": 1,
   "type": "loss of acetylene"
  },
  {
   "product": "C#CC.C=C=CC",
   "barrier": 293,
   "error": 1
  }
 ]
}

{
 "reactant": "C=C=NC1(Cl)COCC1=O",
 "reactions_kj_mol": [
  {
   "product": "N#CCOC1=C(Cl)COC1",
   "barrier": 147,
   "error": 3,
   "type": "[3,3] sigmatropic shift"
  },
  {
   "product": "CC#N.O=C1COC=C1Cl",
   "barrier": 161,
   "error": 3
  },
  {
   "product": "C#C/N=C1/COCC1=O.Cl",
   "barrier": 231,
   "error": 3,
   "type": "loss of hydrogen chloride"
  },
  {
   "product": "C=C=N[C@@H]1C(=O)CO[C@@H]1Cl",
   "barrier": 262,
   "error": 3
  },
  {
   "product": "C=C1NC2(Cl)COC=C2O1",
   "barrier": 277,
   "error": 3
  },
  {
   "product": "C=C=NC1(Cl)COC=C1O",
   "barrier": 323,
   "error": 3
  }
 ]
}

{
 "reactant": "C#CC(N)CF.N/C(=C/Cl)CS",
 "reactions_kj_mol": [
  {
   "product": "N/C(=C\\S)[C@@H](Cl)/C=C/[C@H](N)CF",
   "barrier": 138,
   "error": 4,
   "type": "addition"
  }
 ]
}

{
 "reactant": "CC(C)COC(N)Cl",
 "reactions_kj_mol": [
  {
   "product": "CC(C)COC=N.Cl",
   "barrier": 52,
   "error": 2,
   "type": "loss of hydrogen chloride"
  },
  {
   "product": "CC(C)CO.N=CCl",
   "barrier": 254,
   "error": 2
  },
  {
   "product": "CC(C)C[NH2+]C([O-])Cl",
   "barrier": 304,
   "error": 2,
   "type": "[1,3] shift of a group"
  },
  {
   "product": "C=C(C)C.NC(O)Cl",
   "barrier": 314,
   "error": 2
  }
 ]
}